Computed reactions, easiest found (electronic energies, gas phase; relative to separate molecules)

Start: O=C=C1N=CCCC1[SiH3]
* O=C[C@@]12N=CCC[C@@H]1[SiH2]2, ΔE +2 ± 1 kcal/mol   barrier 36 ± 1 kcal/mol
* [O+]#CC1=NCCCC1[SiH2-], ΔE +53 ± 2 kcal/mol   barrier 55 ± 2 kcal/mol  ([1,5] hydrogen shift)
* O=CC1=NC=CCC1[SiH3], ΔE -8 ± 1 kcal/mol   barrier 63 ± 1 kcal/mol  ([1,5] hydrogen shift)
Start: C=CCNSC.CSC=C(F)F
* CSCC(F)(F)C/C=C/NSC, ΔE -43 ± 1 kcal/mol   barrier 32 ± 1 kcal/mol  (addition)
* CSNCCCCSC=C(F)F, ΔE -25 ± 1 kcal/mol   barrier 92 ± 1 kcal/mol  (addition)